C=C(C)c1ccco1 with 6 partners: lowest calculated barriers found (gas phase, electronic energies; relative to separate molecules; closed-shell steps only)

barrier and reaction energy in kJ/mol
vinyl alcohol → C=C(C)[C@@]12C=C[C@@H](C[C@@H]1O)O2   117 ± 2   -34 ± 2
hydrogen cyanide → CC1=C2OC=CC2N=CC1   126 ± 3   -22 ± 3
isoprene → C=C(C)[C@@]12CC(C)=CC[C@@H]1C=CO2   136 ± 2   -88 ± 2
acetic acid → C=C(C)C1(OC(C)=O)CC=CO1   152 ± 2   24 ± 2
aniline → CC1=C2OC=C[C@@H]2[C@]2(N)C=CC=C[C@@H]2C1   178 ± 5   55 ± 4
hydroxylamine → CC(C)(NO)c1ccco1   192 ± 9   -80 ± 3